Calculated barriers (electronic energies, gas phase; from a machine-learned potential, ±0.7 kcal/mol)

reaction, barrier (kcal/mol)
C=C=C(C(C)C)C(C)(N)Br -> C=C=C(C(C)=[NH2+])C(C)C.[Br-] | 13.0
C=C=C(C(C)C)C(C)(N)Br -> Br.C#C/C(=C(/C)N)C(C)C | 59.1
C=C=C(C(C)C)C(C)(N)Br -> C=CC.CC#CC(C)(N)Br | 60.5
C=C=C(C(C)C)C(C)(N)Br -> Br.C=C=C(C(=C)N)C(C)C | 71.0
C=C=C(C(C)C)C(C)(N)Br -> CC(C)C1=CCNC1(C)Br | 109.0
PCN1[C@H]2O[C@H]21 -> O=C/C=N/CP | 3.3
CCN1COC1(C)C -> C=O.CCN=C(C)C | 38.5
CCN1COC1(C)C -> C=NCC.CC(C)=O | 42.9
CCN1COC1(C)C -> C=C.CC1(C)NCO1 | 72.8
CC#CS[C@H]1CC=C[C@H]1C -> CC1C=CC=C1.CC=C=S | 40.5